Calculated reaction energies (gas phase, no zero-point energy; products apart; closed-shell steps only)

# CC/N=C\Cl
* Cl.[C-]#[N+]CC, ΔE = +72 ± 2 kJ/mol  (loss of hydrogen chloride)
* C#N.CCCl, ΔE = +28 ± 2 kJ/mol  (loss of hydrogen cyanide)
* C=C.N=CCl, ΔE = +97 ± 1 kJ/mol  (loss of ethylene)
* C=NC(C)Cl, ΔE = +8 ± 1 kJ/mol  ([1,3] shift of a group)
* C1=NCC1.Cl, ΔE = +117 ± 1 kJ/mol  (loss of hydrogen chloride)

# CC(CO)OCN(C)C
* C=CCO.CN(C)CO, ΔE = +76 ± 3 kJ/mol
* C=C(C)OCN(C)C.O, ΔE = +19 ± 3 kJ/mol  (loss of water)
* CCCO.CN(C)C=O, ΔE = -50 ± 3 kJ/mol
* C=O.CCOCN(C)C, ΔE = +89 ± 3 kJ/mol  (loss of formaldehyde)

# CP1C[N+]2([B-]3(CCl)C4CC43)CC12
* CP1CN2B(CCl)[C@@H]3C[C@@H]3C[C@@H]21, ΔE = -283 ± 4 kJ/mol

# CC(=O)P(C)C(N)=O
* C/P=C(/C)O.N=C=O, ΔE = +109 ± 2 kJ/mol  (loss of isocyanic acid)
* CC(=O)P(C)C(=N)O, ΔE = +65 ± 2 kJ/mol  ([1,3] hydrogen shift)
* CC(=O)[PH+](C)C(=N)[O-], ΔE = +153 ± 2 kJ/mol  ([1,3] hydrogen shift)
* C=C(O)P(C)C(N)=O, ΔE = +44 ± 2 kJ/mol  ([1,3] hydrogen shift)

# C/C=C(/C)C(C)(C)N
* C=C(C)/C(C)=C\C.N, ΔE = +46 ± 2 kJ/mol  (loss of ammonia)
* C.C=C/C(C)=C(/C)N, ΔE = +45 ± 2 kJ/mol  (loss of methane)
* CCC1(C)NC1(C)C, ΔE = +21 ± 2 kJ/mol
* C/C=C/C.CC(C)=N, ΔE = +49 ± 2 kJ/mol

# S=C1CCSC(S)C1=S
* S[C@@]12CCS[C@H]3S[C@]31S2, ΔE = +25 ± 3 kJ/mol
* S=C1CCS[C@@H]2S[C@]12S, ΔE = -8 ± 3 kJ/mol
* S=CC(=S)C(=S)CCS, ΔE = +71 ± 3 kJ/mol
* S=C1CCS[C@@H]2S[C@@]12S, ΔE = +117 ± 3 kJ/mol
* S=CCC(=S)/C(S)=C/S, ΔE = +44 ± 3 kJ/mol
* S=C1C(S)=CCSC1S, ΔE = -16 ± 3 kJ/mol  ([1,3] hydrogen shift)
* C=CSC(S)C(S)=C=S, ΔE = +103 ± 3 kJ/mol
* C=CC(=S)C(=S)C(S)S, ΔE = +71 ± 3 kJ/mol

# O=C1CNC(S)C(O)=N1
* O=C1C[NH2+]C([S-])C(O)=N1, ΔE = +80 ± 3 kJ/mol  ([1,3] hydrogen shift)
* O=C1CNC(S)C(=O)N1, ΔE = -72 ± 3 kJ/mol  ([1,3] hydrogen shift)
* O=C1CN=CC(O)=N1.S, ΔE = +53 ± 3 kJ/mol  (loss of hydrogen sulfide)
* O.[C-]#[N+]C(=O)CNC=S, ΔE = +135 ± 3 kJ/mol  (loss of water)
* OC1=N[C@@]2(O)CN2[C@@H]1S, ΔE = +109 ± 3 kJ/mol
* O=C(CNC=S)/N=C/O, ΔE = -9 ± 3 kJ/mol
* O=C=NC(=O)CNCS, ΔE = +2 ± 3 kJ/mol

# N[C@@H]1N=C=C(Cl)N1[C@@H]1CCO1
* N/C=N\[C]/C(Cl)=N/C1CCO1, ΔE = -52 ± 3 kJ/mol  (ring opening)
* N#C[C-](Cl)/[N+](=C\N)C1CCO1, ΔE = -127 ± 3 kJ/mol  (ring opening)